Computed reactions, easiest found (gas phase, no zero-point energy; reactants and products apart)

C=NC(=O)O.FC1(Cl)CCS1

| product | barrier (kJ/mol) | reaction energy (kJ/mol) | kind |
|---|---|---|---|
| OC(O)=NC[C@@H]1C[C@](F)(Cl)S1 | 191 ± 3 | -61 ± 3 | addition |
| OC(O)=NC[C@@H]1CS[C@@]1(F)Cl | 193 ± 3 | -57 ± 3 | addition |
| OC(O)=NC[C@@H]1CS[C@]1(F)Cl | 194 ± 3 | -58 ± 3 | addition |
| C/N=C(/O)O[C@@H]1CS[C@]1(F)Cl | 277 ± 3 | -9 ± 3 | addition |

* * *

C/C=C/OC(S)C(C)=O

| product | barrier (kJ/mol) | reaction energy (kJ/mol) | kind |
|---|---|---|---|
| C/C=C/O[C@@H]1S[C@]1(C)O | 150 ± 3 | 27 ± 3 |  |
| C/C=C/O.CC(=O)C=S | 180 ± 3 | 61 ± 3 |  |
| C=C1O[C@@H](CC)O[C@@H]1S | 229 ± 3 | -27 ± 3 |  |
| C=C1O[C@@H](C)CO[C@@H]1S | 253 ± 3 | 9 ± 3 |  |
| C=C(O)C(S)O/C=C/C | 304 ± 3 | 42 ± 3 | [1,3] hydrogen shift |

* * *

C=C1BCC1(C)N

| product | barrier (kJ/mol) | reaction energy (kJ/mol) | kind |
|---|---|---|---|
| C=C=[BH-]CC(C)=[NH2+] | 66 ± 2 | 55 ± 2 | ring opening |
| C=C1[BH-]=CC1(C)[NH3+] | 187 ± 2 | 109 ± 2 | [1,3] hydrogen shift |
| B=CC(C)(N)C=C | 206 ± 2 | 93 ± 2 |  |
| C=CC1(C)CBN1 | 277 ± 2 | -142 ± 2 |  |

* * *

C=C(CO)OC(C)(N)N

| product | barrier (kJ/mol) | reaction energy (kJ/mol) | kind |
|---|---|---|---|
| CC(=N)N.CC(=O)CO | 90 ± 3 | -37 ± 3 |  |
| CC(N)(N)OC1(C)CO1 | 226 ± 3 | 22 ± 3 |  |
| C=C(O)CO.CC(=N)N | 232 ± 3 | 17 ± 3 |  |
| C=C(N)OC(=C)CO.N | 304 ± 3 | 83 ± 3 | loss of ammonia |
| CC(N)(N)OC1(O)CC1 | 336 ± 9 | 5 ± 3 |  |

* * *

C=C=C(N)[C@@H](C)[C@]1(O)NS1

| product | barrier (kJ/mol) | reaction energy (kJ/mol) | kind |
|---|---|---|---|
| C=C=C(N)C(C)/C(O)=[NH+]/[S-] | 87 ± 3 | -66 ± 3 | ring opening |
| C=C=C(N)C(C)C(=O)NS | 144 ± 3 | -93 ± 3 |  |
| C=C=C(N)C(C)C(=O)[NH2+][S-] | 183 ± 3 | -13 ± 3 |  |

* * *

CCP(O)CS.CN=C=CON

| product | barrier (kJ/mol) | reaction energy (kJ/mol) | kind |
|---|---|---|---|
| CCP(CS)O/C(CON)=N\C | 111 ± 4 | -141 ± 4 | addition |